Calculated reactions, lowest barriers found (gas phase, electronic energies; reactants and products apart; closed-shell steps only)

product, reaction energy, barrier (kcal/mol)

B/C(CC)=N\N.C1=NOOCO1
B[C@@](CC)(N=N)[C@@H]1NOOCO1	5 ± 1	46 ± 1

C[C@@H]1O[C@@H](O)[O+]1[BH2-]C(=O)Cl
CC=O.O=C(Cl)[BH2-]/[O+]=C\O	-8 ± 1	25 ± 1

C=C(N)OC=N.CN=C=CN
C/N=C(\C=N)C(C)(N)OC=N	-37 ± 1	32 ± 1

O/C(=C(\F)Cl)C1CN1
C=[NH+][CH-]/C(O)=C(/F)Cl	15 ± 1	48 ± 1
OC1=CCNC1(F)Cl	-34 ± 1	62 ± 2
O[C@@]1([C@H](F)Cl)[C@@H]2CN21	15 ± 1	67 ± 1
O/C(F)=C(/Cl)C1CN1	-9 ± 1	106 ± 1

NC/C=C(N)\C=C\O
NC1=CC[NH2+]C(O)[CH-]1	27 ± 1	34 ± 1
N/C=C/C(N)=C\CO	-3 ± 1	36 ± 1
NC[C@@H]1C(N)=C[C@@H]1O	6 ± 1	36 ± 1
N/C=C\C(N)=C/CO	-4 ± 1	39 ± 1
NC1=CCNC(O)C1	-17 ± 1	51 ± 1
C=CC(N)=C=CO.N	28 ± 1	58 ± 1
C=CC(=N)/C=C/O.N	11 ± 1	63 ± 1

BC(Br)C#CCC(C)C
CC(C)C/C=C1\BC1Br	3 ± 1	42 ± 1
BCC(C)CC#CCBr	-2 ± 1	57 ± 1

NC(=O)P1C[C@@H]2C[C@H]1S2
N=C(O)P1C[C@@H]2C[C@H]1S2	14 ± 1	47 ± 1
NC(=O)P1CC=CC1S	-5 ± 1	49 ± 2
C=CP(CC=S)C(N)=O	12 ± 1	57 ± 2
NC(=O)P12=CCCC1S2	24 ± 1	67 ± 1
C1P[C@H]2C[C@@H]1S2.N=C=O	18 ± 1	77 ± 1

CCP1[C@@H](Br)[C@H](C)[C@@]1(C)Br
Br.CCP1C=C(C)C1(C)Br	18 ± 1	53 ± 1

C=C(C)C1(O)C=CC1
C=C/C=C(\O)C(=C)C	-17 ± 1	36 ± 1
C=C1C[C@H]2C[C@]1(O)C2	-14 ± 1	71 ± 2

BN(N)C(C#CO)CC(=C)F
BN(N)C=C=C(O)CC(=C)F	-13 ± 1	29 ± 1

O[C@@]1(S)SCC[C@H]1Cl
OC(=S)C(Cl)CCS	5 ± 1	36 ± 1
O=C1SCCC1Cl.S	2 ± 1	38 ± 1
O.S=C1SCCC1Cl	3 ± 1	40 ± 1
O=C(S)C(Cl)CCS	3 ± 1	42 ± 1
O[C@]1(S)C[C@H](Cl)CS1	-1 ± 1	65 ± 1
OC(=S)SCCCCl	2 ± 1	76 ± 1

CCNC(O)S
CCNC=O.S	-6 ± 1	23 ± 1
CC[NH2+]C(O)[S-]	12 ± 1	27 ± 1
CC/N=C\O.S	9 ± 1	34 ± 1
CCNC=S.O	-4 ± 1	35 ± 1
CCN.O=CS	8 ± 1	36 ± 1
CC/N=C/S.O	8 ± 1	58 ± 1